Calculated relative energies of isomers, kJ/mol (gas phase, electronic energies; best shapes found; ±2 kJ/mol)

isomer,energy
CNC(=C=S)CN,0
C=[NH+]/C(=C\[S-])NC,12
CNC1(C=S)CN1,19